Easiest reactions found, calculated (electronic energies, gas phase; products apart; from a machine-learned potential, ±2 kJ/mol)

product, reaction energy, barrier (kJ/mol)

From C=CC(=O)NC(C)O
C=CC(=N)O.CC=O	111	129
C=CC(=O)/N=C/C.O	100	246
C=CC(=N)O.C=CO	150	264
C=C[C@]1(O)N[C@H](C)O1	126	267
CC1NC(=O)CCO1	-26	280
C=C=C(O)NC(C)O	182	306
C=CNC(=O)C=C.O	76	311